Easiest reactions found, calculated (electronic energies, gas phase; products apart)

{"reactant": "CCC1(COC)CN1S", "reactions_kj_mol": [{"product": "[CH2-]/[N+](S)=C(/CC)COC", "barrier": 181, "reaction_energy": 113, "error": 3, "type": "ring opening"}, {"product": "CCC1(COC)C[NH+]1[S-]", "barrier": 187, "reaction_energy": 22, "error": 3, "type": "[1,2] hydrogen shift"}, {"product": "CCC(/C=N/S)COC", "barrier": 216, "reaction_energy": -77, "error": 9}, {"product": "CC/C(=C\\OC)CNS", "barrier": 232, "reaction_energy": -56, "error": 3}, {"product": "CC/C(=C/OC)CNS", "barrier": 247, "reaction_energy": -54, "error": 3}, {"product": "CC/C(CCOC)=N\\S", "barrier": 269, "reaction_energy": -92, "error": 9}, {"product": "C=O.CCC1(C)CN1S", "barrier": 367, "reaction_energy": 36, "error": 9, "type": "loss of formaldehyde"}]}